[1,4] shift of a group, calculated reaction energy and barrier (electronic energies, gas phase; closed-shell steps only; machine-learned potential)

reaction energy, barrier in kcal/mol
COCC(C)[O-]>>COC(C)C[O-]  1.7 ± 0.2  52.1 ± 0.3
CCCN1OCCC=C1C>>CCC/[N+]([O-])=C(\C)C1CC1  14.6 ± 0.7  50.6 ± 2.1
C=CSSC(C)=C=C(C)C>>C=CC(C(C)=S=S)=C(C)C  -11.6 ± 0.7  36.6 ± 0.8
CC([O-])C1CCC1>>[CH2-][C@H]1CCO[C@@H]1C  19.6 ± 2.0  65.2 ± 2.0
C=CN(C)OC(=S)CC>>CCC(=S)C/C=[N+](/C)[O-]  -4.0 ± 0.6  36.8 ± 0.7
C=NC1(F)CCPSC1>>C=[N+]1PCCC1(F)C[S-]  40.9 ± 0.7  47.5 ± 0.7
C[C@H]([O-])[C@@H]1CO1>>C[C@@H]1OC[C@@H]1[O-]  -6.9 ± 0.2  31.1 ± 0.2
CCSC1=CNNSC1>>CCSC1(/C=[NH+]\[NH-])CS1  23.1 ± 0.6  39.1 ± 0.6
OCN(C#CF)CF>>C=[N+]([C-]=C(F)F)CO  7.4 ± 0.6  50.1 ± 0.6
B/C(N)=C(/O)C1(C)CC1>>CC1=C(O)C(=[NH2+])[BH2-]CC1  -20.8 ± 0.6  30.8 ± 0.7
ClC1=C=NSSC1>>[S-][N+]#CC1(Cl)CS1  -4.9 ± 0.5  25.6 ± 0.5
COCC[C+](C)COC>>C=C(C)C[O+](C)COC  -4.3 ± 0.4  12.4 ± 0.4